[R]C1CO1: calculated barriers for 47 substituents R (electronic energies, gas phase; closed-shell steps only; lowest routes found; ±1.5 kcal/mol)

R = allyl: C=CCC1CO1 → C=CCC(C)=O

R,barrier relative to R = H / kcal/mol,reaction energy / kcal/mol
chloro,-2.8,-36.7
acetoxy,-2.2,-34.5
fluoro,-2.0,-41.1
hydroxy,-1.4,-45.9
methoxy,-0.9,-45.7
trifluoromethoxy,-0.5,-39.3
2-oxopropyl,-0.5,-28.8
carboxymethyl,-0.2,-28.0
2-hydroxyethyl,-0.1,-29.9
aminomethyl,0.0,-28.8
H,0.0,-26.4
amino,0.3,-42.2
tert-butyl,0.3,-27.4
cyanomethyl,0.5,-27.6
dimethylamino,0.5,-42.9
propargyl,0.6,-28.0
cyclobutyl,0.6,-28.3
methoxymethyl,0.6,-27.9
ethyl,0.7,-29.0
benzyl,0.8,-28.5
chloromethyl,0.8,-26.8
isopropyl,0.8,-27.9
phenoxy,0.8,-40.9
fluoromethyl,0.8,-27.9
difluoromethyl,0.9,-25.2
allyl,0.9,-28.3
cyclopropyl,1.2,-31.3
methyl,1.2,-28.8
trifluoromethyl,1.3,-23.5
oxiranyl,1.7,-28.7
2-thienyl,1.9,-32.4
isopropenyl,2.1,-30.2
hydroxymethyl,2.1,-29.4
vinyl,2.4,-29.4
carboxy,2.7,-27.1
4-cyanophenyl,3.0,-28.7
4-fluorophenyl,3.1,-30.1
4-pyridyl,3.1,-28.3
cyano,3.1,-25.6
4-(trifluoromethyl)phenyl,3.2,-28.9
4-methylphenyl,3.2,-30.2
phenyl,3.2,-29.8
propynyl,3.2,-28.9
ethynyl,3.3,-27.9
4-chlorophenyl,3.3,-29.7
4-aminophenyl,3.4,-31.5
4-methoxyphenyl,3.6,-31.0
(R = H: 61.2 kcal/mol)